Computed reactions and barriers (electronic energies, gas phase; products apart; machine-learned potential, ±0.6 kcal/mol)

C=C(C)C(=[CH2:1])[CH:2](C)[S:3][CH3:4] → C=C(C)/C([CH3:1])=[CH:2]\C.[S:3]=[CH2:4] (fragmentation): broken C2–S3, C4–H5; formed C1–H5; ΔE 27 kcal/mol, barrier 43 kcal/mol

CSC(C)C(C(C)=[CH2:1])=[CH2:2] → CSC(C)C1=C(C)[CH2:1][CH2:2]1 (ring closure (ring of 4)): formed C1–C2; ΔE 7 kcal/mol, barrier 43 kcal/mol